Loss of acetaldehyde, calculated reaction energy and barrier (gas phase, electronic energies; products apart, ions in contact; closed-shell steps only; machine-learned potential, ±0.6 kcal/mol)

reaction energy, barrier in kcal/mol
C=N[C@@H](O)O[C@@H](C)Br | CC=O.O/C=N/CBr | +6 | 28
C[BH2-][S+]1CC1CC(C)=O | C=CCSBC.CC=O | -6 | 38
CCN(N)C(C)O | CC=O.CCNN | +16 | 41
CCN(C#N)[C@@H](F)[C@@H](C)O | CC=O.CCN(C#N)CF | +16 | 103
CC(=O)O/C=C\C([O-])O | CC=O.O=C(O)/C=C\[O-] | -27 | 20
CN=C=CSC(C)O | C/N=C\C=S.CC=O | +11 | 44
C[C@@H](O)[C@@](C)(O)NN | CC(O)NN.CC=O | +18 | 86
[SiH3]C1OCCS1 | CC=O.[SiH3]C=S | +21 | 74
C=CSC(=O)OC(C)O | C=CSC(=O)O.CC=O | +14 | 22
CCC(S)(CC)C(C)=O | CC=O.CCC(=S)CC | +25 | 78